Retro-[4+2] cycloaddition, calculated (gas phase, electronic energies; products apart; closed-shell steps only; ±3 kJ/mol)

(barrier, reaction energy; kJ/mol)
CC1C=CN(C)CN1 | C/C=C/C=N/C.C=N | 190 | 119
CC1CC=NC(=O)N1 | C=CN=C=O.CC=N | 217 | 142
NC1=C=C(O)CNC1 | C=C(O)C#CN.C=N | 219 | 109
CN1C=C(F)NCC1 | C/N=C/C(=N)F.C=C | 226 | 81
CC1=C(Br)SCC(=O)S1 | C=C=O.CC(=S)C(=S)Br | 234 | 191
C#CC1=C(C)NCCN1 | C#CC(=N)C(C)=N.C=C | 249 | 125
NC1=C=C(Br)C(=O)CC1 | C=C.NC#CC(Br)=C=O | 266 | 176
CC1=C(C)C(=S)COC1 | C=C(C)C(C)=C=S.C=O | 272 | 153
C=C=C1C=NCCC1Br | C=C=C=CN=C.C=CBr | 321 | 258
COC1(Br)N=CCCC1=O | C=C/N=C(\Br)OC.C=C=O | 334 | 145